Reactions found by calculation (gas phase, electronic energies; reactants and products apart; closed-shell steps only)

C#C[CH2:4][CH2:3][O:2]C(C=C)=[O:1]>>C#C[CH:4]=[CH2:3].C=CC([OH:1])=[O:2]
broken O2–C3, C4–H5; formed O1–H5
barrier 50.2 ± 0.4 kcal/mol, ΔE 14.2 ± 0.4 kcal/mol

O=C(OC[CH2:3]C#[CH:4])[CH:2]=[CH2:1]>>O=C1OC[CH:3]=C=[CH:4][CH:2]1[CH3:1]
broken C3–H5; formed C1–H5, C2–C4
barrier 57.7 ± 0.4 kcal/mol, ΔE 4.5 ± 0.4 kcal/mol

C=C[C:1](OC[CH2:3]C#[CH:4])=[O:2]>>C=C[CH:1]1OC[CH:3]=C=[CH:4][O:2]1
broken C3–H5; formed C1–H5, O2–C4
barrier 74.5 ± 0.5 kcal/mol, ΔE 36.9 ± 0.4 kcal/mol

C#CCCOC([CH:1]=C)=[O:2]>>C#CCCOC(=[C:1]=C)[OH:2]
broken C1–H3; formed O2–H3
barrier 78.9 ± 0.4 kcal/mol, ΔE 44.0 ± 0.4 kcal/mol

* * *

C[C:2]1=C(F)NO1.O=[S+]/C(C=[CH2:1])=C\N[O-]>>C[C:2]1([CH2:1]/C=C(\C=[NH+]/[O-])S[O-])O[NH+]=C1F
formed C1–C2
barrier 25.1 ± 1.0 kcal/mol, ΔE 8.7 ± 2.3 kcal/mol

C[C:3]1=C(F)[NH:4]O1.O=[S+]/C(=C\N[O-])[CH:2]=[CH2:1]>>C[C@@:3]1([C@H:2](/C(=C/N[O-])[S+]=O)[CH3:1])O[N:4]=C1F
broken N4–H5; formed C1–H5, C2–C3
barrier 25.8 ± 1.0 kcal/mol, ΔE -40.4 ± 1.1 kcal/mol

* * *

C/[C:3](=C/[SH:4])CS.N=c1s[nH][cH:2][cH:1]1>>C[C@:3](C=[S:4])(CS)[C@@H:2]1NSC(=N)[CH2:1]1
broken S4–H5; formed C1–H5, C2–C3
barrier 25.4 ± 0.9 kcal/mol, ΔE -14.3 ± 0.8 kcal/mol

C/[C:3](=C/[SH:4])CS.N=c1s[nH][cH:2][cH:1]1>>C[C@:3](C=[S:4])(CS)[C@H:1]1C(=N)SN[CH2:2]1
broken S4–H5; formed C1–C3, C2–H5
barrier 32.8 ± 0.8 kcal/mol, ΔE -11.2 ± 0.8 kcal/mol

* * *

C[C:1](C)=[C:2]=NN.O=C(C=P)[CH:3]=[O:4]>>C[C:1]1(C)/[C:2](=N/N)[O:4][CH:3]1C(=O)C=P
formed C1–C3, C2–O4
barrier 24.5 ± 0.8 kcal/mol, ΔE -33.9 ± 0.8 kcal/mol

* * *

O=C(Cl)[C@]1(Br)C[C@H:1]2[S:2][C@H:3]2O1>>O=C(Cl)C1(Br)C[CH:1]=[C:3]([SH:2])O1
broken C1–S2, C3–H4; formed S2–H4
barrier 56.2 ± 2.1 kcal/mol, ΔE -0.9 ± 0.7 kcal/mol

O=C(Cl)[C@@]1(Br)O[C@H]2[C@@H:2]([CH2:1]1)[S:3]2>>O=C(Cl)[C@@]1(Br)O[C@H]([SH:3])[CH:2]=[CH:1]1
broken C1–H4, C2–S3; formed S3–H4
barrier 60.0 ± 0.7 kcal/mol, ΔE -0.8 ± 0.7 kcal/mol

* * *

C#C[CH2:4][CH2:3][O:2]C(/C=C/OC)=[O:1]>>C#C[CH:4]=[CH2:3].CO/C=C/C([OH:1])=[O:2]
broken O2–C3, C4–H5; formed O1–H5
barrier 51.6 ± 0.5 kcal/mol, ΔE 13.3 ± 0.4 kcal/mol

CO/C=C/[C:1](OC[CH2:3]C#[CH:4])=[O:2]>>CO/C=C/[C:1]1([OH:2])OC[CH:3]=C=[CH:4]1
broken C3–H5; formed C1–C4, O2–H5
barrier 68.7 ± 0.4 kcal/mol, ΔE 40.5 ± 0.4 kcal/mol

CO/[CH:1]=[CH:2]/[C:3](=O)OCC[C:4]#[CH:5]>>CO[C@@H:1]1[C@@H:2]2[C@:4]3(CCO[C:3]3=O)[C@H:5]12
broken C2–C3; formed C1–C5, C2–C4, C2–C5, C3–C4
barrier 76.5 ± 0.4 kcal/mol, ΔE 2.3 ± 0.5 kcal/mol

CO/[CH:1]=C/[C:2](=O)[O:3]CC[C:4]#[CH:5]>>CO[CH:1](C=[C:2]=O)[C:4]1=[CH:5][O:3]CC1
broken C2–O3; formed C1–C4, O3–C5
barrier 86.0 ± 0.5 kcal/mol, ΔE -2.7 ± 0.5 kcal/mol

C#CC[CH2:4][O:3][C:1](/C=C/OC)=[O:2]>>C#CC[CH:4]=[O:3].CO/C=C/[C:1][OH:2]
broken C1–O3, C4–H5; formed O2–H5
barrier 105.8 ± 0.5 kcal/mol, ΔE 81.4 ± 0.5 kcal/mol

CO/C=C/C(=O)O[CH2:1]C[C:2]#[CH:3]>>CO/C=C/C(=O)O[CH:1]1C[C:2]1=[CH2:3]
broken C1–H4; formed C1–C2, C3–H4
barrier 106.9 ± 0.5 kcal/mol, ΔE 7.3 ± 0.4 kcal/mol

* * *

CN1S[CH2:3][CH:2]([NH:1]C)CB1N>>CN1S[CH:3]=[CH:2]CB1N.C[NH2:1]
broken N1–C2, C3–H4; formed N1–H4
barrier 59.2 ± 0.7 kcal/mol, ΔE 16.1 ± 0.7 kcal/mol

CNC1CB(N)[N:3](C)[S:2][CH2:1]1>>CNC(CB(N)[NH:3]C)[CH:1]=[S:2]
broken C1–H4, S2–N3; formed N3–H4
barrier 64.5 ± 0.7 kcal/mol, ΔE 4.6 ± 0.7 kcal/mol

CN1SC[CH:2]([NH:1]C)[CH2:3]B1N>>CN(SC/[CH:2]=[N:1]/C)B(N)[CH3:3]
broken N1–H4, C2–C3; formed C3–H4
barrier 93.9 ± 0.7 kcal/mol, ΔE 4.2 ± 0.7 kcal/mol

CN1SC[CH:2]([NH:1]C)[CH2:3]B1N>>CN(SC/[CH:2]=[N:1]\C)B(N)[CH3:3]
broken N1–H4, C2–C3; formed C3–H4
barrier 95.4 ± 0.7 kcal/mol, ΔE 8.3 ± 0.7 kcal/mol

CN1S[CH2:3][CH:2]([NH:1]C)CB1N>>CN(S[CH3:3])B(N)C/[CH:2]=[N:1]/C
broken N1–H4, C2–C3; formed C3–H4
barrier 98.4 ± 0.7 kcal/mol, ΔE 5.5 ± 0.7 kcal/mol

* * *

CO[C@@H]1C[NH:1][C@H]1/C=C\[SH:2]>>CO[C@@H]1C[NH2+:1][C@H]1/C=C\[S-:2]
broken S2–H3; formed N1–H3
barrier 15.7 ± 0.6 kcal/mol, ΔE 5.9 ± 0.6 kcal/mol

* * *

C[C@@]1([C@@H:1]([NH2:2])[OH:3])CCONC1>>CC1([CH:1]=[O:3])CCONC1.[NH3:2]
broken C1–N2, O3–H4; formed N2–H4
barrier 42.1 ± 0.7 kcal/mol, ΔE 10.8 ± 0.7 kcal/mol

C[C@@]1([C@@H:1]([NH2:2])[OH:3])CCONC1>>CC1([CH:1]=[NH:2])CCONC1.[OH2:3]
broken C1–O3, N2–H4; formed O3–H4
barrier 58.6 ± 0.7 kcal/mol, ΔE 12.9 ± 0.7 kcal/mol

C[C@@]1([C@@H](N)O)C[CH2:1][O:2][NH:3]C1>>C[C@@](C[CH:1]=[O:2])(C[NH2:3])[C@@H](N)O
broken C1–H4, O2–N3; formed N3–H4
barrier 59.9 ± 2.1 kcal/mol, ΔE -31.9 ± 0.7 kcal/mol

C[C@]1([C@@H](N)O)CN[O:3][CH2:2][CH2:1]1>>C[C@@](CN[OH:3])([C@@H](N)O)[CH:1]=[CH2:2]
broken C1–H4, C2–O3; formed O3–H4
barrier 86.6 ± 0.7 kcal/mol, ΔE 14.7 ± 0.7 kcal/mol

C[C@@:1]1([C@@H:2](N)[OH:3])CCONC1>>C[CH:1]1CCONC1.N[CH:2]=[O:3]
broken C1–C2, O3–H4; formed C1–H4
barrier 88.2 ± 0.7 kcal/mol, ΔE 0.2 ± 0.7 kcal/mol

* * *

C=CC(=[O:1])[O:2][CH2:3][CH2:4]OC>>C=CC([OH:1])=[O:2].CO[CH:4]=[CH2:3]
broken O2–C3, C4–H5; formed O1–H5
barrier 54.7 ± 0.4 kcal/mol, ΔE 10.2 ± 0.4 kcal/mol

C=[CH:1]C(OCCOC)=[O:2]>>C=[C:1]=C(OCCOC)[OH:2]
broken C1–H3; formed O2–H3
barrier 77.2 ± 0.4 kcal/mol, ΔE 44.2 ± 0.4 kcal/mol

C=[CH:1][C:2](=O)[O:3]CCOC>>C=[C:1]=[C:2]=O.COCC[OH:3]
broken C1–H4, C2–O3; formed O3–H4
barrier 83.7 ± 0.4 kcal/mol, ΔE 55.1 ± 0.4 kcal/mol

CO[CH2:5][CH2:4][O:3][C:2](=O)C=[CH2:1]>>CO[CH2:5][CH2:1]C=[C:2]=O.[O:3]=[CH2:4]
broken C2–O3, C4–C5; formed C1–C5
barrier 104.3 ± 0.4 kcal/mol, ΔE 35.1 ± 0.4 kcal/mol

* * *

CC(=N)[C@:1]1([Cl:2])[CH2:3][C@H:4]1C#N>>CC(=N)/[C:1]([CH2:3][Cl:2])=[CH:4]/C#N
broken C1–Cl2, C3–C4; formed Cl2–C3
barrier 59.6 ± 2.1 kcal/mol, ΔE -9.6 ± 0.6 kcal/mol

N#C[C@@H]1C[C@@]1(Cl)C([CH3:1])=[NH:2]>>N#C[C@@H]1C[C@@]1(Cl)C(=[CH2:1])[NH2:2]
broken C1–H3; formed N2–H3
barrier 71.2 ± 0.6 kcal/mol, ΔE 4.1 ± 0.6 kcal/mol

C[C:1](=[NH:2])[C@:3]1(Cl)C[C@H]1C#N>>C[C:1]#[N:2].N#C[C@@H]1C[C@@H:3]1Cl
broken C1–C3, N2–H4; formed C3–H4
barrier 96.4 ± 0.7 kcal/mol, ΔE 8.4 ± 0.6 kcal/mol

* * *

CC(C)[C:1](=[NH:2])[Cl:3]>>CC(C)[C:1]#[N:2].[ClH:3]
broken C1–Cl3, N2–H4; formed Cl3–H4
barrier 37.0 ± 0.4 kcal/mol, ΔE 3.9 ± 0.4 kcal/mol

CC(C)[C:1](=[NH:2])[Cl:3]>>CC(C)/[CH:1]=[N:2]\[Cl:3]
broken C1–Cl3, N2–H4; formed C1–H4, N2–Cl3
barrier 88.0 ± 0.5 kcal/mol, ΔE 27.8 ± 0.4 kcal/mol

C[CH:1](C)[C:2](=N)[Cl:3]>>C[CH:1](C)[Cl:3].[NH+]#[C-:2]
broken C1–C2, C2–Cl3; formed C1–Cl3
barrier 92.3 ± 0.5 kcal/mol, ΔE 29.3 ± 0.4 kcal/mol

CC([CH3:1])[C:2](Cl)=[NH:3]>>C[C@H]1[CH2:1][C@@:2]1(Cl)[NH2:3]
broken C1–H4; formed C1–C2, N3–H4
barrier 96.1 ± 2.0 kcal/mol, ΔE 15.9 ± 0.4 kcal/mol

C[CH:1](C)[C:2](Cl)=[NH:3]>>C[CH2:1]C.Cl[C:2]#[N:3]
broken C1–C2, N3–H4; formed C1–H4
barrier 103.6 ± 0.5 kcal/mol, ΔE 24.9 ± 0.4 kcal/mol